[R]C1=CC1 with 1-methoxybutadiene ([4+2] cycloaddition): computed barriers for 5 substituents R (electronic energies, gas phase; relative to separate molecules; lowest routes found; machine-learned potential, ±3 kJ/mol)

R = cyanomethyl: C=C/C=C\OC.N#CCC1=CC1 → CO[C@@H]1C=CC[C@@H]2C[C@@]21CC#N

barrier, reaction energy (kJ/mol)
- cyanomethyl  62  -291
- allyl  62  -275
- 2-hydroxyethyl  64  -264
- mercapto  71  -278
- methylthio  73  -272